Calculated barriers for different R in [R]C1=CC(=O)NC1=O with ammonia (addition) (electronic energies, gas phase; relative to separate molecules; lowest routes found; from a machine-learned potential, ±0.7 kcal/mol)

R = 4-methylphenyl: Cc1ccc(C2=CC(=O)NC2=O)cc1.N → Cc1ccc(C2=CC(=O)NC2(N)O)cc1

barrier, kcal/mol
N.O=C1C=C(Br)C(=O)N1 → NC1(O)NC(=O)C=C1Br: 37
Cc1ccc(C2=CC(=O)NC2=O)cc1.N → Cc1ccc(C2=CC(=O)NC2(N)O)cc1: 38
N.O=CC1=CC(=O)NC1=O → NC1(O)NC(=O)C=C1C=O: 40
N.O=C1C=C(F)C(=O)N1 → NC1(O)NC(=O)C=C1F: 37
CSC1=CC(=O)NC1=O.N → CSC1=CC(=O)NC1(N)O: 39
N.O=C1C=C(OC(F)(F)F)C(=O)N1 → NC1(O)NC(=O)C=C1OC(F)(F)F: 40